Calculated reactions (gas phase, electronic energies; machine-learned potential)

Reactant: CNC(/C=C\F)=N/C=O
Product: CNC1=CC(F)OC=N1
Barrier: 21.0 ± 0.6 kcal/mol

Reactant: CNC(/C=C\F)=N/C=O
Product: CN/C(=C/CF)N=C=O
Barrier: 36.1 ± 0.6 kcal/mol

Reactant: CNC(/C=C\F)=N/C=O
Product: C/N=C(\C=C/F)NC=O
Barrier: 40.3 ± 0.6 kcal/mol

Reactant: CNC(/C=C\F)=N/C=O
Product: CN[C@]1(N=C=O)C[C@H]1F
Barrier: 59.0 ± 2.1 kcal/mol

Reactant: CNC(/C=C\F)=N/C=O
Product: CNC1=CC(F)C(=O)N1
Barrier: 76.9 ± 2.1 kcal/mol